Isomers, calculated energies in kcal/mol (electronic energies, gas phase; best shapes found; machine-learned potential)

CC(C=N)C=C=CN < C[C@@H]1C=C=CN[C@@H]1N < C[C@@H]1C=C=C[N-][C@@H]1[NH3+]
0.0, 12.0 ± 0.6, 42.3 ± 0.6

CC1CSNSC1 < CC1CS[NH+]([S-])C1 < CC(C[S-])C[S+]=N
0.0, 23.1 ± 0.5, 46.6 ± 2.1

N[C@@H]1C/C(=C/O)[C@H](N)C1 < C=C(CO)C(N)/C=C/N < C=C(CO)[C@@H]1N[C@H]1CN
0.0, 19.6 ± 0.6, 35.8 ± 0.6

C=C1C=NC(C(=O)Cl)O1 < O=C(Cl)C1N=CC=CO1 < C=C/C=N\C(=O)C(=O)Cl < O=C(Cl)C1=N[C@@H]2C[C@@H]2O1
0.0, 2.9 ± 0.6, 4.6 ± 0.6, 11.4 ± 0.6